Calculated reactions, lowest barriers found (gas phase, electronic energies; products apart; ±0.6 kcal/mol)

From OC1=NSPC(=C=CBr)N1
→ Br.C#CC1=NC(O)=NSP1: Ea = 31 kcal/mol, reaction energy 22 kcal/mol
→ O=C1NSPC(=C=CBr)N1: Ea = 33 kcal/mol, reaction energy -13 kcal/mol
→ OC1=NSP2=C(CBr)C=2N1: Ea = 45 kcal/mol, reaction energy -1 kcal/mol
→ NC(=C=CBr)PSN=C=O: Ea = 45 kcal/mol, reaction energy 2 kcal/mol
→ OC1=NSPC(/C=C\Br)=N1: Ea = 50 kcal/mol, reaction energy -13 kcal/mol

From C=C[C@]1(Cl)CCC[C@H]1O
→ C/C=C(\Cl)CCCC=O: Ea = 46 kcal/mol, reaction energy 5 kcal/mol
→ C=C=C1CCCC1O.Cl: Ea = 54 kcal/mol, reaction energy 30 kcal/mol
→ C/C=C(/Cl)CCCC=O: Ea = 62 kcal/mol, reaction energy 6 kcal/mol
→ C=CC1(Cl)C=CCC1.O: Ea = 77 kcal/mol, reaction energy 13 kcal/mol
→ C=CC(Cl)CCCC=O: Ea = 87 kcal/mol, reaction energy 9 kcal/mol
→ C=CC(Cl)(C=O)CCC: Ea = 88 kcal/mol, reaction energy 9 kcal/mol
→ Cl[C@@]12CCC[C@H]1OCC2: Ea = 92 kcal/mol, reaction energy 2 kcal/mol

From CC(=S)CN(CO)CF
→ CC1(S)CN(CF)CO1: Ea = 33 kcal/mol, reaction energy -6 kcal/mol
→ C=O.CC(=S)CNCF: Ea = 46 kcal/mol, reaction energy 19 kcal/mol
→ C=C(S)CN(CO)CF: Ea = 62 kcal/mol, reaction energy 6 kcal/mol
→ C/C(S)=C/N(CO)CF: Ea = 69 kcal/mol, reaction energy 0 kcal/mol

From CC(=O)NCl
→ C/C(O)=N\Cl: Ea = 39 kcal/mol, reaction energy 3 kcal/mol
→ CNC(=O)Cl: Ea = 67 kcal/mol, reaction energy -28 kcal/mol
→ C=C(O)NCl: Ea = 69 kcal/mol, reaction energy 21 kcal/mol
→ C=C=O.NCl: Ea = 72 kcal/mol, reaction energy 35 kcal/mol
→ C.O=C=NCl: Ea = 78 kcal/mol, reaction energy 20 kcal/mol